Addition: 15 computed examples (gas phase, electronic energies; relative to separate molecules; closed-shell steps only; from a machine-learned potential, ±0.8 kcal/mol)

barrier in kcal/mol
COCC(=O)O.O=C=CC(=S)Cl | COCC(=O)O/C(O)=C/C(=S)Cl | 9.2
C/C=C/CBr.CCCCCS | CCCCCSC(C)CCBr | 52.9
CN1C(=S)C1Cl.ClC(Cl)=C1NN1 | CN1[C@@H](Cl)[C@]1(S)C(Cl)(Cl)C1=NN1 | 20.5
CC(P)=C1CC1.O=C=C1NC1P | O=C[C@@]1(CC(P)=C2CC2)N[C@H]1P | 42.5
COCC(=O)O.O=C=CC(=S)Cl | COCC(O)(O)SC(Cl)=C=C=O | 27.0
C=CC(C)(O)S.O=CC(O)O | C[C@@](O)(S)CCO[C@H](O)C=O | 54.6
N/C(F)=C\C=S.N/C=C(\F)CO | N=C[C@@](F)(CO)[C@@H](C=S)[C@H](N)F | 53.7
CC/N=C1/CP1.O=C(Cl)CCCl | C/C=N/[C@@]1([C@](O)(Cl)CCCl)CP1 | 41.1
CC(P)=C1CC1.O=C=C1NC1P | C[C@@H](P)C1(C(=O)C2=N[C@@H]2P)CC1 | 14.7
C/C=C/N(C)P.COC(N)(O)S | CC[C@@H](O[C@](N)(S)OC)N(C)P | 32.3
C/C(C=S)=C/O.CO/C=C/OO | C=C(C=S)[C@@H](O)[C@H](COC)OO | 32.5
C=C(CC)CF.S=C1NCSN1 | CCC(CF)CN1SCNC1=S | 53.0
C/C=C(/S)C#N.N#CCC(=O)O | C/C=C(\C#N)SC(=N)CC(=O)O | 43.6
C/C=C/C(N)P.NC1NCO1 | CC[C@@H](N[C@@H]1NCO1)[C@H](N)P | 65.1
C=C(CC)CF.S=C1NCSN1 | CCC(CF)CSC1=NSCN1 | 27.7